Calculated reactions, lowest barriers found (gas phase, electronic energies; products apart; closed-shell steps only)

reaction, barrier, reaction energy (kcal/mol)
COC/C=C(/CN)C1CC1 -> C=CC(CN)C1CC1.C=O | 51.4 ± 0.7 | +9.6 ± 0.7
COC/C=C(/CN)C1CC1 -> COCC1CCC=C1CN | 62.1 ± 2.1 | -26.1 ± 0.7
COC/C=C(/CN)C1CC1 -> C/C=C/C(=C\COC)CN | 62.4 ± 2.1 | -10.8 ± 0.7
COC/C=C(/CN)C1CC1 -> C=CC(CN)=C1CC1.CO | 68.4 ± 0.7 | +21.5 ± 0.7
C=C/C=C(\c1ccncc1)C1CC1 -> C1=CC(C2CC2)=C2C=CN=CC2C1 | 53.6 ± 2.2 | +7.1 ± 0.9
C#C/C(=C\CCO)C1CC1 -> C#C[C@@H](C1CC1)[C@H]1CCO1 | 71.9 ± 0.4 | +12.2 ± 0.4
C#C/C(=C\CCO)C1CC1 -> C#C/C(=C\C)C1CC1.C=O | 91.4 ± 0.4 | +18.6 ± 0.4